Reactions found by calculation (gas phase, no zero-point energy; closed-shell steps only; machine-learned potential)

reactant: CC/C=[C:3](\C)[N:2](C)C(C)=[CH2:1]
product: CC/C=[C:3](\C)[CH2:1]/C(C)=[N:2]/C
bonds: broken N2–C3; formed C1–C3
barrier: 2.84 ± 0.03 eV
reaction energy: -0.30 ± 0.03 eV

reactant: CC/[CH:4]=C(/N(C)[C:2](C)=[CH2:1])[CH3:3]
product: CC[C@@H:4]1C(=[CH2:3])N(C)[C@@H:2](C)[CH2:1]1
bonds: broken C3–H5; formed C1–C4, C2–H5
barrier: 3.31 ± 0.09 eV
reaction energy: -0.87 ± 0.03 eV